Loss of hydrogen fluoride, calculated (electronic energies, gas phase; products apart; closed-shell steps only; ±2 kJ/mol)

barrier, reaction energy in kJ/mol
- N/C=C\CC(F)S → F.N/C=C\CC=S: 190, +51
- CC(O)(F)OCCl → CC(=O)OCCl.F: 141, 0
- CC(F)=C=NCCF → C=C=C=NCCF.F: 303, +85
- C[C@]1(F)NCC[C@H]1S → C[C@]12NCC[C@H]1S2.F: 103, +57
- N/C=C\CC(F)S → F.N/C=C\C=C\S: 223, +45
- CCC(F)(C=O)CN → CCC(=C=O)CN.F: 312, +64
- FC(F)[C@H]1CCC=C[C@@H]1F → F.F/C=C1\CCC=CC1F: 299, +90
- C=C1CC(C)=C(F)NC1O → C=C1CC(C)=C=NC1O.F: 323, +205
- BC1=CO/C1=C(\C)F → BC1=COC1=C=C.F: 328, +116
- CN/N=C(/C)F → CC1=NNC1.F: 368, +97
- CC(O)(F)CON → CC(=O)CON.F: 183, +42
- COC(F)(S)C#CO → COC(S)=C=C=O.F: 172, -83
- F[C@H]1OC[C@](F)(Cl)O1 → F.FC1OC=C(Cl)O1: 286, +94
- O[C@H]1CCC=C[C@@H]1C(F)(F)F → F.OC1CCC=CC1=C(F)F: 309, +116
- OC[C@H]1CCC=C[C@H]1F → F.OCC1C=CC=CC1: 257, +54
- CC1=C([C@H](O)F)[C@H](C)C1 → CC1=C(C=O)C(C)C1.F: 166, +29
- CCC(F)(C=O)CN → CC/C(C=O)=C\N.F: 262, +2